Isomers by computed energy, kJ/mol (gas phase, electronic energies; best shapes found)

isomer,energy
CC(=O)OCCC(Cl)B(O)O,0
CC(=O)C(Cl)(CCO)B(O)O,49 ± 3
C=C(O)OCCC(Cl)B(O)O,112 ± 3

isomer,energy
CNC(COC=O)C(C)=O,0
C=N[C@@H]1COCO[C@]1(C)O,52 ± 3
C/N=C(/COCO)C(C)=O,86 ± 3
C=NC(COCO)C(C)=O,88 ± 3
CC(=O)C1COCON1C,180 ± 3
C=C(C(C)=O)N(C)OCO,206 ± 3
C=NOCOC/C=C(\C)O,247 ± 3
C/C(O)=C1/COCON1C,249 ± 3

isomer,energy
C=CCC([O-])C(C)C,0
C=C[CH-]C(O)C(C)C,30 ± 1
[CH-]=CCC(O)C(C)C,81 ± 1
C=[C-]CC(O)C(C)C,89 ± 1
CC(C)C1C[CH-]CO1,97 ± 1
C=CCC(O)[C-](C)C,120 ± 2
C=CC[C-](O)C(C)C,147 ± 8

isomer,energy
O=[N+]([O-])CCC(S)Cl,0
O=NOCCC(S)Cl,4 ± 2
ON1CCC(Cl)SO1,68 ± 2
O=NCCC(Cl)[SH]=O,80 ± 2
[O-][N+]1(O)CCC(Cl)S1,91 ± 2

isomer,energy
C=CCC([O-])c1ccc(C)cc1,0
C=CC[C-](O)c1ccc(C)cc1,71 ± 2
C=[C-]CC(O)c1ccc(C)cc1,95 ± 2
Cc1ccc(C2C[CH-]CO2)cc1,102 ± 2
C=CCC1/[C-]=C/C=C(C)\C=C/O1,380 ± 2

isomer,energy
N[C@@]12COC[C@H]1CP=C2C=O,0
C=C1CPC(=C=O)C1(N)CO,4 ± 3
N[C@@]12COC[C@H]1CPC2=C=O,5 ± 3
N=C1COCCCPC1=C=O,19 ± 3
N=C1COCC1CPC=C=O,26 ± 3
NC1=COCC1CPC#CO,167 ± 3
O=C1N[C@@]23COC[C@H]2CP[C@H]13,205 ± 3
[CH2-][OH+]CC1CPC(=C=O)C1=N,318 ± 3